Isomers, calculated energies in eV (electronic energies, gas phase; best shapes found; from a machine-learned potential, ±0.02 eV)

| isomer | energy |
|---|---|
| C=C(C)C#CCC(C)(C)O | 0.00 |
| CC(C)=C=C1CC(C)(C)O1 | 0.38 |
| C=C(C)C#COC(C)(C)C | 0.69 |

---

| isomer | energy |
|---|---|
| CNC(C)/C(C)=C(/F)C#N | 0.00 |
| C=C(NC)/C(C)=C(/F)C=N | 0.40 |
| CN/C(C)=C(\C)C(F)=C=N | 1.11 |
| CN/C(C)=C(\C)C1(F)C=N1 | 1.39 |
| C/N=C(C)/C(C)=C(/F)[C]N | 1.71 |
| C=C(NC)/C(C)=C(/F)[C]N | 1.88 |

---

| isomer | energy |
|---|---|
| CC(=O)[C@]1(C)C[C@@H]1S | 0.00 |
| C/C(O)=C(\C)CC=S | 0.12 |
| C=C(O)C(C)(C)C=S | 0.23 |
| C=C(O)[C@]1(C)C[C@@H]1S | 0.52 |

---

| isomer | energy |
|---|---|
| C=CB(F)C(=O)F | 0.00 |
| [O+]#C[B-]1(F)CC1F | 1.25 |
| O=C(F)B1CC1F | 3.13 |